Easiest calculated reactions found for FC(F)(F)OCN=C=S, by partner (gas phase, electronic energies; relative to separate molecules; products in contact; closed-shell steps only)

- dimethylborane → CB(C)S/C=N/COC(F)(F)F (barrier 45 ± 4 kJ/mol, reaction energy -137 ± 4 kJ/mol)
- 2-methoxybutadiene → COC1=CC/C(=N/COC(F)(F)F)SC1 (barrier 111 ± 4 kJ/mol, reaction energy -102 ± 4 kJ/mol)
- hydroxylamine → NOC(=S)NCOC(F)(F)F (barrier 139 ± 3 kJ/mol, reaction energy -88 ± 3 kJ/mol)
- N,N-dimethylvinylamine → CN(C)C(CF)C(F)(F)OCN=C=S (barrier 333 ± 10 kJ/mol, reaction energy -28 ± 4 kJ/mol)
- water → O/C(S)=N\COC(F)(F)F (barrier 180 ± 3 kJ/mol, reaction energy -17 ± 3 kJ/mol)
- nitrone → C=[N+](C)OCN=C=S.[O-]C(F)(F)F (barrier 153 ± 4 kJ/mol, reaction energy 46 ± 4 kJ/mol)